Easiest reactions found, calculated (electronic energies, gas phase; products apart; closed-shell steps only; from a machine-learned potential, ±0.8 kcal/mol)

NC(CO)Cc1ccc(F)cc1

| product | barrier (kcal/mol) | reaction energy (kcal/mol) |
|---|---|---|
| NC1(Cc2ccc(F)cc2)CO1.[H][H] | 77.2 | 40.9 |
| C=C(N)Cc1ccc(F)cc1.O | 77.8 | 7.6 |
| OC[C@@H]1CC2=CC=C(F)C[C@H]2N1 | 80.5 | 23.9 |
| OC[C@@H]1C[C@H]2C=CC(F)=C[C@@H]2N1 | 87.7 | 30.2 |
| C=O.NCCc1ccc(F)cc1 | 102.8 | 23.0 |
| Cc1ccc(F)cc1.N=CCO | 104.3 | 19.6 |